Computed reactions, easiest found (electronic energies, gas phase; relative to the pair in contact; products in contact; closed-shell steps only; from a machine-learned potential)

Start: C=CC(=O)C=C.[Br-]
- C/C=C([O-])\C=C/Br: Ea = 72.8 ± 2.1 kcal/mol, reaction energy 38.1 ± 0.6 kcal/mol  (addition)
- CC1C=CC1=O.[Br-]: Ea = 79.6 ± 0.5 kcal/mol, reaction energy 2.1 ± 0.5 kcal/mol